Loss of ethanol: 6 computed examples (gas phase, no zero-point energy; products apart; closed-shell steps only; ±0.7 kcal/mol)

reaction energy, barrier in kcal/mol
CCOC(C)SCO>>C=CSCO.CCO  21  72
CC#CC(C=S)OCC>>CC#CC=C=S.CCO  12  72
C/C=N/NC(Br)(CCO)PC>>C/C=N/N=C(\Br)PC.CCO  16  103
CC#CC(C=S)OCC>>C=C=C=CC=S.CCO  18  72
CCO[C@H]1N[C@H]1CSC>>CCO.CSCC1C=N1  26  65
CCOC(C)(/C=N/C)OC>>C=N/C=C(\C)OC.CCO  16  81